Calculated reactions and barriers (gas phase, no zero-point energy; relative to separate molecules)

CC(C)[c:1]1nccc[cH:2]1.[N+](#[CH:3])[O-:4]>>CC(C)[C@:1]12N=CC=C[C@H:2]1[O:4]N=[CH:3]2
formed C1-C3, C2-O4
ΔE -12.4 ± 0.9 kcal/mol, activation energy 22.9 ± 0.9 kcal/mol

CC(C)c1c[cH:1]ccn1.[O-][N+]#[CH:2]>>CC(C)C1=C[CH:1]([CH:2]=[N+]=O)C=C[N-]1
formed C1-C2
ΔE +25.7 ± 2.2 kcal/mol, activation energy 26.5 ± 0.8 kcal/mol

CC(C)[c:2]1cc[cH:1]cn1.[O-][N+:4]#[CH:3]>>CC(C)[C@@:2]12C=C[C@@H:1](C=N1)[CH:3]=[N+:4]2[O-]
formed C1-C3, C2-N4
ΔE +4.4 ± 0.9 kcal/mol, activation energy 36.6 ± 0.9 kcal/mol

CC(C)[c:2]1cc[cH:1]cn1.[O-][N+]#[CH:3]>>CC(C)[C:2]1([C:3]#[N+][O-])C=C[CH2:1]C=N1
broken C3-H4; formed C1-H4, C2-C3
ΔE +9.7 ± 0.8 kcal/mol, activation energy 41.6 ± 0.9 kcal/mol